Easiest reactions found, calculated (gas phase, no zero-point energy; products apart; ±2 kJ/mol)

reactant: CC1=CCC1([SiH3])Br
product: C=C/C(C)=C(\[SiH3])Br
barrier: 120 kJ/mol
reaction energy: -27 kJ/mol

reactant: CC1=CCC1([SiH3])Br
product: Br.CC1=CC=C1[SiH3]
barrier: 251 kJ/mol
reaction energy: +224 kJ/mol

reactant: CC1=CCC1([SiH3])Br
product: CC1=CC=C1Br.[SiH4]
barrier: 362 kJ/mol
reaction energy: +283 kJ/mol